Calculated reactions, lowest barriers found (electronic energies, gas phase; products apart; closed-shell steps only)

Reactions of CSCC(C)(N)CO

| product | barrier (kJ/mol) | reaction energy (kJ/mol) |
|---|---|---|
| CS/C=C(\C)CO.N | 285 ± 2 | 71 ± 2 |
| CSC(C)(N)CCO | 356 ± 2 | -1 ± 2 |
| CSCCC(C)(N)O | 378 ± 2 | -20 ± 2 |
| C=O.CSCC(C)N | 404 ± 2 | 96 ± 2 |

Reactions of O[C@]12O[C@H]1S2

| product | barrier (kJ/mol) | reaction energy (kJ/mol) |
|---|---|---|
| O=C(O)C=S | 3 ± 1 | -297 ± 2 |
| O=CC(O)=S | 7 ± 1 | -276 ± 2 |

Reactions of C=CC(C)(F)C(C)=N

| product | barrier (kJ/mol) | reaction energy (kJ/mol) |
|---|---|---|
| C/C=C(\C)F.CC#N | 187 ± 2 | 18 ± 2 |
| C=CC(=C)C(C)=N.F | 243 ± 2 | 56 ± 2 |
| C=CC(C)(F)C(=C)N | 287 ± 2 | 19 ± 2 |
| C=C=C(C)C(C)=N.F | 299 ± 2 | 90 ± 2 |
| C/C=C(/C)F.C=C=N | 308 ± 2 | 129 ± 2 |
| C#C.C/C(N)=C(\C)F | 316 ± 2 | 180 ± 2 |
| CC1=N[C@H](C)[C@@]1(C)F | 367 ± 2 | 19 ± 2 |
| CC1=NCCC1(C)F | 372 ± 3 | -70 ± 2 |
| C.C=CC(C)(F)C#N | 424 ± 2 | 42 ± 2 |

Reactions of NOC1=NC(=S)OC1

| product | barrier (kJ/mol) | reaction energy (kJ/mol) |
|---|---|---|
| NOC(C=O)N=C=S | 247 ± 2 | 40 ± 2 |
| NO/C(=C/O)N=C=S | 321 ± 2 | 68 ± 2 |
| NOc1coc(S)n1 | 333 ± 3 | 25 ± 2 |

Reactions of C/C=C(/N)C(C)F

| product | barrier (kJ/mol) | reaction energy (kJ/mol) |
|---|---|---|
| C=C/C(N)=C\C.F | 238 ± 2 | 56 ± 2 |
| C=C/C(N)=C/C.F | 259 ± 2 | 49 ± 2 |
| CCC(=N)C(C)F | 273 ± 2 | -9 ± 2 |
| C[C@H]1[C@H](C)C1(N)F | 277 ± 9 | 27 ± 2 |
| CC[C@]1(N)C[C@@H]1F | 322 ± 2 | 61 ± 2 |

Reactions of COC(C)(NC=N)N(C)Cl

| product | barrier (kJ/mol) | reaction energy (kJ/mol) |
|---|---|---|
| C/C(=N\C=N)N(C)Cl.CO | 198 ± 3 | 58 ± 3 |
| CNCl.CO/C(C)=N\C=N | 224 ± 3 | 68 ± 3 |
| C=NC(C)(NC=N)OC.Cl | 224 ± 3 | -42 ± 3 |
| CC(=O)N(C)Cl.CNC=N | 303 ± 3 | -34 ± 3 |